Ring closure (ring of 5): 6 computed examples (gas phase, no zero-point energy; closed-shell steps only)

barrier, reaction energy in kcal/mol
- C=C(C(=O)F)N(C)C=N → CN1C=[NH+]C/C1=C(\[O-])F: 27.8 ± 0.6, 13.0 ± 0.6
- CCC=C=NC(C)=C=CCC → CC/C=C1\[C-](C)[N+]#CC1CC: 38.2 ± 0.8, 19.5 ± 2.2
- C/C=C(\C=N)CC(C)=N → CC1=[NH+]C(C)/C(=C/[NH-])C1: 38.9 ± 0.6, 38.0 ± 0.7
- C=C=C=NNC(=C)O → C=C=C1CC(O)=[NH+][N-]1: 46.4 ± 0.6, -0.5 ± 0.6
- C=CN1CC(=O)C=CC1=C → [O-]C1=CC=C2CCC=[N+]2C1: 40.0 ± 0.7, 6.4 ± 0.7
- N=C1CCC=CC1=O → [O-]C1=CC2CCC1=[NH+]2: 84.1 ± 2.1, 77.2 ± 2.1